Isomers, calculated energies in kcal/mol (electronic energies, gas phase; best shapes found; ±0.5 kcal/mol)

C=CC(CCl)OC(=O)CCCO  0
O=C(CCCO)OC/C=C/CCl  1
O=C(/C=C\C(O)CCl)CCCO  9
C=CC(CCl)O/C(O)=C\CCO  29

---

C#CC1CC(=O)C1=O  0
O=C=C1CC=C=CO1  32
O=C=C1OC=C2CC12  40

---

C=CC(O)OC(=O)CC(F)F  0
O=C(CC(F)F)OC/C=C/O  4
C[C@H]1O/C(=C\C(F)F)O[C@H]1O  10
C[C@H]1O/C(=C/C(F)F)O[C@H]1O  10
C[C@H]1O[C@H]1OC(=O)CC(F)F  13

---

C=C[C@H]1C(=O)O[C@H](C)[C@@H]1C  0
C=CCC(=O)O/C(C)=C\C  17
C=CCC(=O)OC(C)C=C  19
C=CCC(=O)OC/C=C/C  20
C=CCC(=O)OC/C=C\C  21
C=C[C@H](C)O[C@H]1C=CCO1  37

---

CC(=O)OC1=CCC(C)(O)C1  0
C=CC(CC(C)=O)OC(C)=O  5
CC(=O)C/C=C/COC(C)=O  6
CC(=O)OC1=CCOC(C)C1  7
C=CC(CC(C)=O)OC(=C)O  30

---

CC1(/C=C/CC#N)COC1=O  0
C=C(/C=C/CC#N)C(=O)OC  0
COC(=O)C1=CC(CC#N)C1  9